Calculated start, saddle point and product (gas phase, electronic energies; ±0.5 kcal/mol)

C[SiH2]CC1(C)CC1 → C=C(C)CC[SiH2]C

Reactant (Å):
C 0.333 3.294 -0.165
Si -0.286 1.598 -0.639
C 0.316 0.310 0.587
C -0.065 -1.120 0.258
C -1.534 -1.445 0.362
C 0.904 -2.205 0.631
C 0.727 -1.809 -0.814
H 0.008 4.042 -0.889
H 1.421 3.317 -0.126
H -0.045 3.590 0.814
H 0.212 1.245 -1.988
H -1.764 1.615 -0.699
H -0.038 0.570 1.590
H 1.407 0.393 0.620
H -2.124 -0.863 -0.347
H -1.709 -2.501 0.156
H -1.907 -1.230 1.364
H 1.822 -1.917 1.122
H 0.502 -3.161 0.941
H 0.212 -2.498 -1.468
H 1.527 -1.253 -1.283

Transition state (Å), 63.5 kcal/mol above it:
C 0.158 2.872 -0.850
Si 0.110 1.035 -0.395
C 0.337 0.260 1.421
C 0.034 -0.994 0.795
C -1.354 -1.510 0.967
C 0.941 -1.752 -0.093
C 0.220 -1.002 -1.213
H 0.218 2.955 -1.941
H 1.049 3.360 -0.449
H -0.735 3.409 -0.529
H 1.591 0.811 -0.607
H -1.394 0.897 -0.402
H -0.430 0.600 2.106
H 1.350 0.423 1.760
H -2.072 -0.706 0.780
H -1.569 -2.353 0.316
H -1.470 -1.825 2.005
H 1.982 -1.466 -0.003
H 0.825 -2.831 -0.070
H -0.712 -1.467 -1.507
H 0.841 -0.744 -2.061

Product (Å), at -6.4 kcal/mol:
C -0.020 2.482 -2.178
Si 0.375 1.442 -0.679
C 0.602 -0.761 2.437
C -0.011 -1.162 1.322
C -1.481 -1.462 1.290
C 0.734 -1.323 0.024
C 0.238 -0.382 -1.089
H 0.655 2.259 -3.004
H 0.069 3.544 -1.948
H -1.040 2.299 -2.518
H 1.757 1.719 -0.221
H -0.548 1.800 0.419
H 0.060 -0.646 3.366
H 1.660 -0.536 2.444
H -2.011 -0.751 0.653
H -1.661 -2.457 0.878
H -1.916 -1.413 2.285
H 1.795 -1.143 0.202
H 0.636 -2.359 -0.313
H -0.798 -0.613 -1.349
H 0.822 -0.565 -1.994

Changing bonds at start, saddle and product (Å; atoms numbered as listed): Si2–C3 1.88, 1.99, 3.82; C4–C7 1.50, 2.02, 2.54; Si2–C7 3.56, 2.20, 1.87


CC(C)COC(Cl)=C=O → C=C(C)C.O=CC(=O)Cl

Reactant (Å):
C -1.030 0.855 -1.079
C -0.326 0.497 0.222
C -1.042 1.104 1.423
C -0.243 -1.006 0.409
O 0.466 -1.666 -0.660
C 1.807 -1.481 -0.620
Cl 2.765 -2.356 0.524
C 2.421 -0.674 -1.466
O 2.956 0.020 -2.235
H -0.537 0.403 -1.939
H -1.047 1.934 -1.223
H -2.063 0.501 -1.061
H 0.695 0.887 0.195
H -0.524 0.878 2.355
H -1.102 2.187 1.325
H -2.060 0.720 1.499
H 0.235 -1.260 1.357
H -1.237 -1.451 0.387

Transition state (Å), 36.5 kcal/mol above it:
C -1.314 0.859 -1.046
C -0.559 0.138 0.059
C -0.531 0.874 1.392
C -0.689 -1.268 0.108
O 1.069 -1.980 -0.709
C 2.016 -1.244 -0.419
Cl 2.733 -1.307 1.222
C 2.048 0.110 -0.893
O 2.569 0.910 -1.574
H -1.258 0.306 -1.983
H -0.902 1.853 -1.213
H -2.365 0.973 -0.777
H 0.635 0.280 -0.293
H 0.052 0.324 2.129
H -0.090 1.865 1.278
H -1.545 1.000 1.774
H -0.535 -1.797 1.038
H -1.200 -1.802 -0.678

Product (Å), at -15.6 kcal/mol:
C -1.459 0.938 -0.918
C -0.992 0.117 0.246
C -0.767 0.860 1.529
C -0.792 -1.201 0.149
O 2.209 -2.300 -1.220
C 2.214 -1.347 -0.525
Cl 2.716 -1.391 1.181
C 1.844 0.084 -0.949
O 1.691 0.358 -2.103
H -1.617 0.325 -1.802
H -0.726 1.709 -1.164
H -2.389 1.450 -0.673
H 1.775 0.805 -0.122
H -0.364 0.212 2.303
H -0.077 1.695 1.378
H -1.703 1.292 1.887
H -0.462 -1.782 1.000
H -0.968 -1.728 -0.779

Bond lengths, start to saddle to product (Å; atoms in order): C2–H13 1.09, 1.25, 2.88; C4–O5 1.44, 2.07, 3.48; C8–H13 2.86, 1.54, 1.10


CNC(C)(N)SC → CNC(C)=N.CS (loss of methanethiol)

Reactant (Å):
C 0.032 2.268 -0.872
N 1.002 1.241 -0.514
C 0.476 -0.050 -0.145
C -0.457 -0.589 -1.214
N 1.591 -0.956 -0.011
S -0.453 0.188 1.475
C -1.085 -1.466 1.803
H 0.557 3.215 -0.951
H -0.394 2.046 -1.849
H -0.785 2.378 -0.154
H 1.601 1.577 0.229
H -0.742 -1.613 -0.977
H -1.361 0.008 -1.291
H 0.072 -0.590 -2.167
H 2.214 -0.637 0.723
H 1.265 -1.874 0.259
H -1.530 -1.439 2.795
H -0.286 -2.205 1.810
H -1.852 -1.751 1.086

Transition state (Å), 24.9 kcal/mol above it:
C 0.221 2.094 -1.142
N 1.119 1.077 -0.617
C 0.771 -0.194 -0.582
C -0.185 -0.735 -1.585
N 1.408 -1.018 0.256
S -0.660 0.576 1.827
C -1.315 -1.057 2.296
H 0.750 3.041 -1.162
H -0.080 1.842 -2.154
H -0.653 2.157 -0.488
H 1.646 1.369 0.196
H -0.172 -1.820 -1.574
H -1.180 -0.391 -1.307
H 0.050 -0.380 -2.586
H 1.463 -0.612 1.195
H 1.059 -1.961 0.266
H -1.225 -1.221 3.369
H -0.785 -1.877 1.796
H -2.368 -1.137 2.031

Product (Å), at -0.1 kcal/mol:
C -0.822 1.665 -1.101
N 0.189 0.782 -0.567
C 0.337 -0.523 -0.940
C -0.299 -0.911 -2.247
N 1.025 -1.314 -0.194
S 1.551 0.517 2.644
C -0.013 -0.296 3.061
H -0.669 2.651 -0.672
H -0.734 1.757 -2.181
H -1.841 1.347 -0.864
H 0.556 0.999 0.349
H -0.081 -1.950 -2.469
H -1.380 -0.778 -2.213
H 0.083 -0.289 -3.056
H 1.862 -0.337 1.654
H 1.089 -2.228 -0.627
H -0.518 0.334 3.789
H 0.165 -1.274 3.496
H -0.633 -0.399 2.175

Bond lengths, start to saddle to product (Å; atoms in order): C3–S6 1.88, 2.91, 3.92; N5–H15 1.01, 1.02, 2.25; S6–H15 2.89, 2.51, 1.34